Calculated start, saddle point and product (electronic energies, gas phase; ±3 kJ/mol)

CP(C)[C@H]1N[C@@H]1C1CCC1 → CP(C)/C=[NH+]/[CH-]C1CCC1 (ring opening)

Start (Å)
C 1.064 0.267 0.078
N 0.055 -0.732 0.508
C -0.380 0.541 -0.085
P 2.122 1.062 1.344
C 2.917 -0.459 1.997
C 0.895 1.320 2.682
C -1.033 0.609 -1.439
C -0.669 -0.521 -2.434
C -2.005 -1.224 -2.099
C -2.494 0.084 -1.437
H 1.591 0.041 -0.844
H 0.007 -1.469 -0.188
H -0.847 1.190 0.647
H 2.168 -1.218 2.224
H 3.474 -0.217 2.901
H 3.623 -0.854 1.265
H 0.248 0.450 2.799
H 1.441 1.490 3.609
H 0.293 2.205 2.484
H -0.908 1.621 -1.825
H -0.645 -0.154 -3.457
H 0.253 -1.076 -2.254
H -2.584 -1.597 -2.940
H -1.884 -2.029 -1.375
H -3.139 0.664 -2.095
H -2.969 -0.004 -0.461

Saddle point (Å), 187 kJ/mol above the start
C 1.554 0.753 0.070
N 0.515 -0.192 0.008
C -0.506 0.626 -0.363
P 2.539 1.017 1.554
C 2.753 -0.736 2.069
C 1.222 1.461 2.767
C -1.292 0.519 -1.629
C -0.942 -0.702 -2.507
C -2.074 -1.485 -1.808
C -2.691 -0.133 -1.391
H 1.715 1.354 -0.815
H 0.623 -1.142 -0.308
H -0.785 1.373 0.366
H 1.807 -1.280 2.040
H 3.139 -0.765 3.089
H 3.475 -1.227 1.418
H 0.386 0.763 2.710
H 1.635 1.438 3.776
H 0.865 2.470 2.567
H -1.316 1.489 -2.128
H -1.184 -0.506 -3.550
H 0.073 -1.091 -2.452
H -2.678 -2.154 -2.416
H -1.706 -2.032 -0.940
H -3.415 0.220 -2.125
H -3.114 -0.047 -0.393

Product (Å), 79 kJ/mol from the start
C 1.423 1.785 0.239
N 0.441 1.028 -0.297
C -0.320 1.174 -1.379
P 2.250 1.362 1.755
C 2.644 -0.426 1.513
C 0.858 1.134 2.948
C -1.264 0.104 -1.780
C -0.762 -1.329 -2.129
C -2.077 -1.878 -1.543
C -2.215 -0.563 -0.748
H 1.676 2.683 -0.304
H 0.248 0.182 0.227
H -0.151 2.056 -1.976
H 1.777 -1.031 1.228
H 3.038 -0.832 2.446
H 3.408 -0.528 0.743
H 0.060 0.496 2.559
H 1.243 0.680 3.863
H 0.434 2.105 3.199
H -1.864 0.471 -2.612
H -0.516 -1.545 -3.167
H 0.089 -1.595 -1.499
H -2.847 -1.951 -2.310
H -2.040 -2.811 -0.986
H -3.201 -0.126 -0.615
H -1.738 -0.654 0.232

Bond lengths, start to saddle to product (Å; atoms in order): C1-C3 1.48, 2.11, 2.46


CC#C[C@@H]1N[C@@H]1SC → CC#CCC(=N)SC

Start (Å)
C -0.873 -0.573 -1.187
N -1.494 0.768 -1.069
C -1.576 -0.169 0.059
C 0.561 -0.699 -1.205
C 1.763 -0.796 -1.234
C 3.217 -0.906 -1.235
S -0.626 0.080 1.532
C -1.783 1.165 2.392
H -1.405 -1.231 -1.860
H -0.746 1.428 -0.873
H -2.570 -0.562 0.226
H 3.630 -0.498 -0.315
H 3.646 -0.360 -2.073
H 3.524 -1.947 -1.314
H -2.724 0.652 2.580
H -1.325 1.425 3.344
H -1.960 2.073 1.822

Saddle point (Å), 230 kJ/mol above the start
C -0.369 -0.158 -1.409
N -2.324 1.320 -0.711
C -1.223 0.540 -0.427
C 0.805 -0.811 -1.063
C 1.869 -1.334 -0.780
C 3.148 -1.937 -0.436
S -0.358 0.933 1.108
C -1.709 1.691 2.025
H -0.788 -0.297 -2.399
H -2.613 1.130 -1.674
H -1.758 -0.466 -0.276
H 3.465 -1.617 0.555
H 3.912 -1.639 -1.152
H 3.083 -3.024 -0.443
H -2.555 1.014 2.104
H -1.309 1.891 3.017
H -2.024 2.615 1.551

Product (Å), -91 kJ/mol from the start
C -0.806 -0.767 -1.080
N -2.235 1.203 -0.604
C -1.342 0.375 -0.232
C 0.628 -1.004 -0.936
C 1.811 -1.193 -0.804
C 3.243 -1.411 -0.627
S -0.681 0.435 1.390
C -1.687 1.760 2.068
H -1.052 -0.558 -2.121
H -2.503 1.020 -1.570
H -1.350 -1.670 -0.792
H 3.585 -0.946 0.296
H 3.805 -0.978 -1.453
H 3.469 -2.473 -0.578
H -2.738 1.491 2.035
H -1.360 1.894 3.096
H -1.531 2.671 1.500

Bond lengths, start to saddle to product (Å; atoms in order): C1-N2 1.48, 2.55, 2.48; C3-H11 1.08, 1.15, 2.12; C1-H11 2.21, 1.82, 1.09


CC=C=C(C)C1NCO1 → C=O.CC=C=C(C)C=N (retro-[2+2] cycloaddition)

Start (Å)
C 1.519 0.697 2.779
C 1.674 0.053 1.431
C 0.677 -0.360 0.693
C -0.332 -0.766 -0.035
C -0.907 -2.155 0.019
C -1.001 0.159 -1.004
N -0.348 1.443 -1.284
C -0.441 1.070 -2.703
O -0.842 -0.264 -2.376
H 1.919 1.712 2.764
H 2.069 0.142 3.540
H 0.473 0.743 3.071
H 2.681 -0.062 1.045
H -0.350 -2.782 0.710
H -1.951 -2.125 0.338
H -0.878 -2.608 -0.972
H -2.069 0.240 -0.759
H -0.922 2.237 -1.040
H 0.505 1.092 -3.242
H -1.214 1.601 -3.269

Saddle point (Å), 159 kJ/mol above the start
C 2.029 0.658 2.321
C 1.796 0.185 0.913
C 0.647 -0.228 0.454
C -0.543 -0.642 0.059
C -1.008 -2.068 0.160
C -1.483 0.316 -0.489
N -1.120 1.462 -1.068
C -0.362 0.871 -2.280
O -1.189 -0.123 -2.650
H 2.381 1.689 2.319
H 2.791 0.050 2.806
H 1.114 0.605 2.905
H 2.642 0.193 0.233
H -0.298 -2.666 0.724
H -1.980 -2.122 0.652
H -1.114 -2.479 -0.843
H -2.526 0.159 -0.227
H -1.926 1.979 -1.393
H 0.606 0.571 -1.858
H -0.191 1.656 -3.031

Product (Å), -10 kJ/mol from the start
C 2.085 0.604 2.294
C 1.699 0.176 0.907
C 0.494 -0.187 0.559
C -0.733 -0.535 0.241
C -1.230 -1.954 0.325
C -1.706 0.478 -0.216
N -1.362 1.611 -0.691
C 0.257 0.548 -2.938
O -0.361 -0.407 -3.340
H 2.456 1.629 2.286
H 2.881 -0.030 2.685
H 1.234 0.550 2.968
H 2.477 0.180 0.149
H -0.458 -2.613 0.709
H -2.099 -2.016 0.982
H -1.532 -2.308 -0.662
H -2.753 0.173 -0.129
H -2.190 2.153 -0.928
H 0.926 0.483 -2.070
H 0.180 1.532 -3.422

Changing bonds at start, saddle and product (Å; atoms numbered as listed): C6-O9 1.44, 2.23, 3.51; N7-C8 1.47, 1.55, 2.97